Calculated start, saddle point and product (electronic energies, gas phase; machine-learned potential, ±0.6 kcal/mol)

C=C(C/C=C/C)C(C)N → C=C[C@H]1C[C@]1(C)[C@H](C)N

24
reactant, positions in Å
C 1.02 0.66 -2.05
C 0.79 0.14 -0.84
C 0.03 -1.16 -0.69
C -1.14 -1.06 0.24
C -2.41 -1.18 -0.15
C -3.59 -1.07 0.76
C 1.26 0.79 0.44
C 2.08 2.06 0.24
N 1.95 -0.22 1.25
H 0.65 0.17 -2.94
H 1.57 1.58 -2.18
H 0.72 -1.92 -0.30
H -0.31 -1.49 -1.67
H -0.92 -0.88 1.29
H -2.62 -1.37 -1.20
H -4.26 -0.27 0.44
H -4.18 -1.99 0.76
H -3.28 -0.87 1.79
H 0.36 1.06 1.00
H 1.51 2.82 -0.30
H 2.99 1.84 -0.32
H 2.36 2.47 1.20
H 2.24 0.18 2.13
H 2.80 -0.51 0.77

24
transition state, 58 kcal/mol above the reactant
C -0.67 0.75 -1.17
C 0.27 0.01 -0.44
C 0.54 -1.46 -0.66
C -0.67 -1.63 0.20
C -1.91 -1.60 -0.39
C -2.80 -0.56 -0.06
C 0.96 0.72 0.72
C 1.94 1.76 0.18
N 1.59 -0.22 1.65
H -0.93 0.40 -2.17
H -0.62 1.83 -1.08
H 1.48 -1.83 -0.27
H 0.38 -1.77 -1.68
H -0.54 -1.39 1.25
H -1.99 -1.99 -1.41
H -1.95 0.40 -0.63
H -3.78 -0.50 -0.53
H -2.77 -0.18 0.96
H 0.18 1.24 1.30
H 1.44 2.50 -0.45
H 2.71 1.27 -0.41
H 2.42 2.29 1.01
H 1.86 0.28 2.49
H 2.46 -0.56 1.25

24
product, +6 kcal/mol relative to the reactant
C -0.47 1.01 -1.40
C 0.09 0.14 -0.31
C 0.57 -1.24 -0.67
C -0.70 -1.07 0.15
C -2.00 -1.43 -0.43
C -3.04 -1.88 0.29
C 0.85 0.91 0.77
C 1.93 1.81 0.17
N 1.38 0.01 1.79
H -1.11 0.44 -2.07
H 0.33 1.44 -2.01
H 1.42 -1.66 -0.17
H 0.45 -1.54 -1.70
H -0.58 -1.30 1.20
H -2.12 -1.34 -1.50
H -1.06 1.82 -0.98
H -3.97 -2.14 -0.18
H -2.96 -1.99 1.36
H 0.11 1.55 1.27
H 1.53 2.55 -0.52
H 2.65 1.19 -0.38
H 2.47 2.33 0.96
H 1.64 0.55 2.61
H 2.24 -0.41 1.46

Changing bonds at start, saddle and product (Å; atoms numbered as listed): C6–H16 1.09, 1.41, 4.38; C1–H16 5.91, 1.44, 1.09; C2–C4 2.51, 1.99, 1.51